Hydrogen transfer between molecules, calculated (electronic energies, gas phase; relative to separate molecules; products in contact)

(barrier, reaction energy; kJ/mol)
- CN(S)C1=CN(Br)O1.O/C(F)=C\S → C/[N+](S)=C1/CN(Br)O1.O/C(F)=C\[S-]: 51 ± 4, 49 ± 4
- C/C(N)=C(\N)F.N#CC1=CCN1 → C/C(N)=C(\[NH-])F.N#CC1=[NH+]CC1: 156 ± 9, 65 ± 9
- C=C1C(O)N1O.SN1COC1 → CC1=[N+](O)C1O.[S-]N1COC1: 131 ± 9, 101 ± 9
- CS(=O)(=O)OCCS.[CH2-][S+](C)C → CS(=O)(=O)OCC[S-].C[S+](C)C: 2 ± 4, -75 ± 4
- C/N=N\C(C)F.SC1=NS1 → C/[NH+]=N\C(C)F.[S-]C1=NS1: -10 ± 3, -12 ± 3